Substituent effects on [R]CS(=O)(=O)Cl with methyl vinyl ether (addition), computed (gas phase, no zero-point energy; relative to separate molecules; closed-shell steps only; lowest routes found; ±0.8 kcal/mol)

R = amino: C=COC.NCS(=O)(=O)Cl → COCCOS(=O)(Cl)=CN

barrier, kcal/mol
C#CCCS(=O)(=O)Cl.C=COC → C#CCC=S(=O)(Cl)OCCOC: 65
C=COC.NCS(=O)(=O)Cl → COCCOS(=O)(Cl)=CN: 66
C=COC.O=S(=O)(Cl)C[SiH3] → COCCOS(=O)(Cl)=C[SiH3]: 64
C=COC.O=S(=O)(Cl)CC(F)F → COCCOS(=O)(Cl)=CC(F)F: 63
C=COC.O=S(=O)(Cl)Cc1ccc(C(F)(F)F)cc1 → COCCOS(=O)(Cl)=Cc1ccc(C(F)(F)F)cc1: 68